Computed reactant, transition state and product (gas phase, no zero-point energy; ±0.6 kcal/mol)

C=C=NC1(C)BC(=C)P1 → BC(=C)PC(=C)N=C=C

Start (Å)
C 0.44 3.59 -0.24
C 0.71 2.39 0.22
N 1.03 1.32 0.71
C 0.56 0.02 0.24
C 1.75 -0.93 0.14
B -0.60 -0.67 1.09
C -1.43 -1.20 -0.10
C -2.42 -2.10 -0.22
P -0.59 -0.07 -1.28
H 1.05 4.03 -1.01
H -0.42 4.12 0.13
H 1.43 -1.94 -0.08
H 2.30 -0.93 1.08
H 2.43 -0.60 -0.65
H -0.78 -0.68 2.27
H -2.89 -2.33 -1.16
H -2.78 -2.64 0.65
H 0.15 -1.00 -2.05

Saddle point (Å), 21.2 kcal/mol above the start
C 0.37 3.74 -0.00
C 0.71 2.51 0.30
N 1.08 1.40 0.66
C 0.70 0.21 -0.02
C 1.50 -0.93 0.25
B -0.18 -0.99 0.91
C -1.16 -1.30 -0.30
C -2.12 -2.19 -0.52
P -0.62 0.11 -1.33
H 0.97 4.31 -0.69
H -0.53 4.17 0.42
H 0.65 -1.90 1.16
H 2.30 -0.81 0.97
H 1.62 -1.70 -0.50
H -0.43 -0.54 1.99
H -2.69 -2.22 -1.44
H -2.37 -2.94 0.23
H 0.14 -0.53 -2.34

Product (Å), 7.5 kcal/mol from the start
C 0.51 3.68 -1.30
C 1.04 2.63 -0.71
N 1.63 1.71 -0.16
C 1.01 0.47 0.14
C 1.79 -0.49 0.67
B -1.17 -1.79 1.79
C -1.11 -1.37 0.30
C -1.44 -2.28 -0.64
P -0.81 0.37 -0.11
H 0.54 3.77 -2.38
H 0.03 4.44 -0.72
H -1.28 -2.94 2.05
H 2.83 -0.28 0.85
H 1.40 -1.47 0.89
H -1.10 -0.98 2.65
H -1.48 -2.05 -1.70
H -1.70 -3.30 -0.35
H -0.77 0.27 -1.52

Changing bonds at start, saddle and product (Å; atoms numbered as listed): C4-B6 1.59, 1.76, 3.54; C5-H12 1.09, 1.58, 4.17; B6-H12 2.67, 1.26, 1.19